Loss of methylamine, calculated (gas phase, no zero-point energy; products apart; closed-shell steps only; ±2 kJ/mol)

reaction energy in kJ/mol
CCNC(C)(O)CN>>CCNC(C)=O.CN  -1
NCCCNCN>>CN.N=CCCN  58
CNC(C)C(N)=S>>C=CC(N)=S.CN  91
C=C(/C=N/C(N)NC)CS>>C=C(/C=N/C=N)CS.CN  63
CNC(=O)/C=C(\C)Br>>CC(Br)=C=C=O.CN  227
CNC1CCSNC1>>C1=CNSCC1.CN  79
CNC1(C)CCCC(=S)OC1>>C=C1CCCC(=S)OC1.CN  88
CCC(=N)[C@]1(CN)N[C@H]1N>>CCC(=N)C1=NC1N.CN  143
CN(SN)C(C)(S)CN>>CC(=S)N(C)SN.CN  35